[1,3] shift of a group, calculated reaction energy (gas phase, no zero-point energy; closed-shell steps only; from a machine-learned potential, ±0.6 kcal/mol)

reaction energy in kcal/mol
NNC1SC1=C=S>>NN/C=C1/SC1=S  -7
CSCC(Br)=C=O>>C=C(Br)C(=O)SC  -17
COCC(=C=O)CCl>>C=C(COC)C(=O)Cl  -12
[NH2+]=C(O[B-](F)(F)F)C1CO1>>N[C@@](F)(OB(F)F)[C@@H]1CO1  28
CSC(=O)C(=O)B(O)O>>CSC(=C=O)OB(O)O  1
COC(=O)C(=O)C(=O)[SiH3]>>COC(=C=O)OC(=O)[SiH3]  31
CC1=CNNC1F>>C[C@@]1(C=N)N[C@@H]1F  5
CC=C=C(CF)CF>>C=C(CF)/C(F)=C/C  -16
O=C=C1NOCOC1Cl>>O=C1OCON/C1=C\Cl  -26